Retro-[4+2] cycloaddition, calculated barrier and reaction energy (gas phase, electronic energies; products apart; closed-shell steps only; machine-learned potential)

(barrier, reaction energy; eV)
FC1=C=CCSP1 → C=CC#CF.P=S: 1.48 ± 0.02, 1.60 ± 0.02
CSC1CC=C(C)CC1 → C=CC(=C)C.C=CSC: 2.92 ± 0.03, 1.85 ± 0.03
C=N[C@]1(C)CC[C@@H]2C=C21 → C=C.C=NC(C)=C1C=C1: 2.24 ± 0.03, 1.45 ± 0.03
CC1=C(F)CCOC1 → C=C(C)C(=C)F.C=O: 2.29 ± 0.02, 1.27 ± 0.02
NOC1CCC=C=N1 → C=CC#N.C=CON: 0.90 ± 0.02, -0.49 ± 0.03
FC1=C=CS[C@H]2C[C@@H]12 → C1=CC1.FC#CC=S: 3.45 ± 0.02, 3.14 ± 0.02
CCC[C@H]1COC(Br)=N[C@@H]1F → C=CCCC.O=C(Br)/N=C/F: 2.01 ± 0.04, 1.00 ± 0.03
O=CC1=C2CN2COC1=O → C=O.O=C=C(C=O)C1=NC1: 1.50 ± 0.03, 1.34 ± 0.03
CC1C=CCOC1(C)C → C=C/C=C\C.CC(C)=O: 2.40 ± 0.02, 0.83 ± 0.02
CN1N=CN[C@](C)(N)[C@@H]1Br → C/C(N)=C/Br.C/N=N/C=N: 3.15 ± 0.03, 1.93 ± 0.03
C[C@H]1NC(F)=NC[C@H]1ON → C/C=C\ON.C=NC(=N)F: 2.61 ± 0.03, 1.90 ± 0.03
CC1(O)N=CCc2occc21 → C#N.C=c1occ/c1=C(/C)O: 2.34 ± 0.03, 1.51 ± 0.03